Isomers, calculated energies in kcal/mol (electronic energies, gas phase; best shapes found; ±0.6 kcal/mol)

CC(=O)CNC(=S)NO < CC1(O)CN=C(NO)S1 < CC(=O)CN/C(S)=N\O < C=C(O)CNC(=S)NO < CC(=O)C[NH2+]/C([S-])=N/O < CC(=O)C/N=C(/S)NO < C=C1CNC(S)(NO)O1
0.0, 7.1, 11.4, 13.8, 19.9, 23.0, 25.8

C1=C[C@H]2[C@H]3C=C[C@@H]1C[C@@H]23 < C=CC1C=CC=CC=C1 < C=C[C@@H]1[C@@H]2C=CC=C[C@H]12 < C=C1[C@@H]2C=CCC=C[C@H]12
0.0, 13.3, 15.9, 37.0

C/N=C(\C)NCCCO < CN/C(C)=N\CCCO < CNC1(C)NCCCO1
0.0, 0.2, 0.6

C/N=C/C(C)=C=N < C=NCC(C)=C=N < C=C=C(N)/C=N/C < C=C=C(N)/C=N\C < C=NC1C(C)=C1N
0.0, 9.2, 9.5, 17.5, 26.6